Computed reactant, transition state and product (electronic energies, gas phase; ±3 kJ/mol)

CC(=O)Oc1ccc(C(F)F)s1 → C=C=O.Oc1ccc(C(F)F)s1 (loss of ketene)

18
reactant, positions in Å
C 1.8 -0.7 0.5
C 0.5 -0.6 1.0
C -0.3 0.3 0.3
S 0.7 1.1 -1.0
C 2.0 0.2 -0.5
O -1.5 0.7 0.5
C -2.5 -0.2 0.4
C -3.9 0.4 0.6
O -2.3 -1.4 0.2
C 3.3 0.3 -1.2
F 3.8 1.6 -1.1
F 3.2 0.1 -2.6
H 2.5 -1.4 0.9
H 0.0 -1.2 1.8
H -4.0 1.2 -0.1
H -3.9 0.8 1.6
H -4.6 -0.3 0.4
H 4.1 -0.3 -0.8

18
transition state, 264 kJ/mol above the reactant
C 1.9 -0.5 0.4
C 0.7 -0.5 1.1
C -0.2 0.5 0.6
S 0.5 1.3 -0.8
C 1.9 0.4 -0.7
O -1.4 0.8 1.1
C -3.1 -0.9 1.2
C -3.6 0.0 0.3
O -2.7 -1.7 1.9
C 3.0 0.5 -1.6
F 3.5 1.8 -1.6
F 2.7 0.3 -2.9
H 2.7 -1.2 0.6
H 0.4 -1.1 2.0
H -2.6 0.7 0.3
H -4.4 0.6 0.8
H -4.0 -0.5 -0.6
H 3.9 -0.1 -1.4

18
product, 124 kJ/mol relative to the reactant
C 1.5 -0.3 -0.0
C 0.3 -0.1 0.7
C -0.4 1.0 0.2
S 0.5 1.8 -1.1
C 1.7 0.6 -1.0
O -1.6 1.5 0.6
C -2.7 -1.6 1.9
C -3.5 -0.9 1.1
O -2.0 -2.3 2.5
C 2.9 0.7 -1.9
F 3.5 1.9 -1.8
F 2.6 0.6 -3.2
H 2.2 -1.1 0.2
H -0.1 -0.7 1.5
H -2.1 0.8 1.0
H -4.3 -0.4 1.6
H -3.4 -1.0 0.0
H 3.6 -0.1 -1.6

Bond lengths, start to saddle to product (Å; atoms in order): O6–C7 1.38, 2.45, 3.58; C8–H15 1.09, 1.19, 2.20; O6–H15 2.57, 1.48, 0.97


CCc1ccc(OC(C)=O)s1 → C=C=O.CCC1=CCC(=O)S1 (loss of ketene)

21
reactant, positions in Å
C -0.8 -1.1 1.0
C 0.5 -1.4 0.4
C 0.8 -0.6 -0.6
S -0.3 0.7 -0.8
C -1.3 0.1 0.5
C 2.0 -0.7 -1.5
C 1.7 -0.9 -3.0
O -2.5 0.7 0.8
C -2.5 1.6 1.8
C -1.2 1.9 2.5
O -3.5 2.1 2.1
H -1.3 -1.6 1.8
H 1.0 -2.3 0.6
H 2.7 -1.5 -1.1
H 2.6 0.2 -1.4
H 2.6 -1.0 -3.6
H 1.1 -1.9 -3.1
H 1.1 -0.1 -3.4
H -0.8 1.0 3.0
H -0.4 2.2 1.8
H -1.3 2.7 3.2

21
transition state, 235 kJ/mol above the reactant
C -0.8 -0.7 0.9
C 0.5 -1.1 0.4
C 0.9 -0.4 -0.7
S -0.3 0.8 -1.2
C -1.5 0.3 0.1
C 2.1 -0.6 -1.5
C 1.8 -1.0 -2.9
O -2.6 0.9 0.3
C -2.6 1.7 2.4
C -1.2 1.5 2.6
O -3.7 1.9 2.5
H -1.4 -1.3 1.5
H 1.1 -1.8 0.8
H 2.7 -1.3 -0.9
H 2.7 0.4 -1.5
H 2.8 -1.2 -3.4
H 1.3 -2.0 -2.9
H 1.2 -0.3 -3.4
H -0.9 0.4 1.9
H -0.6 2.3 2.1
H -0.9 1.4 3.6

21
product, 93 kJ/mol relative to the reactant
C -0.8 -0.6 0.8
C 0.4 -1.2 0.3
C 0.9 -0.5 -0.8
S 0.0 0.9 -1.3
C -1.2 0.7 0.0
C 2.2 -0.9 -1.6
C 1.9 -1.3 -3.0
O -2.1 1.4 0.2
C -2.4 1.5 3.2
C -1.8 2.7 3.1
O -2.9 0.5 3.4
H -1.7 -1.2 0.8
H 0.8 -2.1 0.7
H 2.6 -1.8 -1.1
H 2.9 -0.1 -1.5
H 2.8 -1.6 -3.5
H 1.1 -2.1 -3.1
H 1.4 -0.4 -3.5
H -0.7 -0.3 1.9
H -1.8 3.1 2.1
H -1.3 3.1 3.9

Changing bonds at start, saddle and product (Å; atoms numbered as listed): O8–C9 1.38, 2.25, 3.03; C10–H19 1.09, 1.36, 3.32; C1–H19 2.90, 1.47, 1.09


CP(C)c1ccc(S(C)=O)s1 → [CH2-][S+](O)c1ccc(P(C)C)s1 ([1,3] hydrogen shift)

22
reactant, positions in Å
C -0.6 2.2 -0.1
C -1.0 1.3 -1.1
C -0.4 0.1 -1.0
S 0.6 -0.0 0.4
C 0.3 1.6 0.8
P -0.6 -1.3 -2.2
C 1.1 -1.6 -2.7
C -0.9 -2.7 -1.1
S 1.0 2.4 2.3
C -0.0 1.5 3.5
O 2.4 1.8 2.4
H -0.9 3.3 0.0
H -1.6 1.6 -1.9
H 1.1 -2.5 -3.3
H 1.7 -1.7 -1.8
H 1.5 -0.8 -3.2
H -0.1 -2.8 -0.3
H -1.9 -2.5 -0.6
H -1.0 -3.6 -1.7
H 0.3 1.9 4.5
H -1.1 1.8 3.3
H 0.1 0.4 3.4

22
transition state, 211 kJ/mol above the reactant
C -0.4 2.3 -0.1
C -0.9 1.5 -1.1
C -0.5 0.1 -1.0
S 0.4 -0.1 0.5
C 0.3 1.6 0.9
P -0.8 -1.2 -2.2
C 0.9 -1.5 -2.7
C -1.0 -2.6 -1.1
S 0.9 2.3 2.4
C 0.0 1.3 3.6
O 2.2 1.4 2.7
H -0.6 3.4 -0.0
H -1.4 1.8 -2.0
H 0.9 -2.4 -3.4
H 1.6 -1.7 -1.9
H 1.3 -0.6 -3.3
H -0.2 -2.8 -0.4
H -1.9 -2.5 -0.5
H -1.1 -3.5 -1.7
H -0.1 2.0 4.5
H -0.9 0.9 3.2
H 1.5 0.8 3.4

22
product, 116 kJ/mol relative to the reactant
C -0.9 1.9 0.3
C -1.2 1.1 -0.8
C -0.3 0.0 -1.0
S 0.8 -0.1 0.3
C 0.1 1.3 1.1
P -0.5 -1.1 -2.4
C 1.3 -1.5 -2.7
C -0.8 -2.7 -1.5
S 0.9 2.0 2.5
C -0.4 2.5 3.3
O 1.5 0.5 2.9
H -1.4 2.7 0.7
H -1.9 1.4 -1.5
H 1.4 -2.3 -3.5
H 1.9 -1.7 -1.8
H 1.8 -0.6 -3.2
H -0.1 -2.9 -0.7
H -1.8 -2.6 -1.0
H -0.9 -3.5 -2.2
H -0.2 3.3 4.1
H -1.4 2.0 3.3
H 2.3 0.7 3.5

Bond lengths, start to saddle to product (Å; atoms in order): C10–H22 1.09, 1.55, 3.30; O11–H22 2.78, 1.19, 0.96